Partners for C=C(C)C1=CCC1: lowest computed barriers found (electronic energies, gas phase; relative to separate molecules; machine-learned potential, ±0.6 kcal/mol)

| partner | products | barrier (kcal/mol) | reaction energy (kcal/mol) |
|---|---|---|---|
| silane | CC(C)=C1CCC1[SiH3] | 33.7 | -30.4 |
| cyclopentadiene | C[C@@]1(C2=CCC2)C[C@H]2C=C[C@@H]1C2 | 20.1 | -22.4 |
| hydroxyborane | C=C(C)[C@@H]1CC[C@H]1BO | 15.2 | -30.9 |
| formonitrile oxide | C=C(C)[C@@]12CC[C@@H]1C=NO2 | 13.3 | -47.6 |
| methylamine | CNC1CCC1=C(C)C | 36.1 | -19.5 |
| vinyl alcohol | CC1=C2CC[C@@H]2[C@@H](O)CC1 | 28.0 | -40.9 |
| methylborane | C=C(C)[C@@H]1CC[C@H]1BC | -1.9 | -31.4 |
| hydrogen sulfide | CC(C)=C1CCC1S | 31.8 | -21.0 |